Computed reactions, easiest found (gas phase, no zero-point energy; relative to separate molecules; closed-shell steps only; from a machine-learned potential)

Reactions of C=C/C=C/OC.COC(=O)C1CN1
→ CO/C=C/CCN1CC1C(=O)OC: ΔE -15 ± 1 kcal/mol, barrier 61 ± 1 kcal/mol

Reactions of C=C/C=C/OC.N#CCC1CN1
→ C/C=C\[C@H](OC)[C@H](C#N)[C@H]1CN1: ΔE -19 ± 1 kcal/mol, barrier 49 ± 2 kcal/mol
→ CO/C=C/CCN1CC1CC#N: ΔE -17 ± 1 kcal/mol, barrier 59 ± 1 kcal/mol
→ COC=C=CC/N=C/CC1CN1: ΔE 19 ± 1 kcal/mol, barrier 61 ± 1 kcal/mol

Reactions of C=C/C=C\OC.OCCC1CN1
→ C=CC[C@H](OC)OCC[C@H]1CN1: ΔE -14 ± 1 kcal/mol, barrier 51 ± 1 kcal/mol
→ C=C[C@H](COC)OCC[C@H]1CN1: ΔE -7 ± 1 kcal/mol, barrier 64 ± 1 kcal/mol

Reactions of C1CN1.C=C/C=C/OC
→ C=CCC(OC)N1CC1: ΔE -16 ± 1 kcal/mol, barrier 50 ± 1 kcal/mol
→ CO/C=C/CCN1CC1: ΔE -16 ± 1 kcal/mol, barrier 56 ± 1 kcal/mol
→ C/C=C/C(OC)N1CC1: ΔE -18 ± 1 kcal/mol, barrier 58 ± 1 kcal/mol

Reactions of C=CC(=C)OC.NC1CN1
→ CO/C(C)=C/CC1(N)CN1: ΔE -26 ± 1 kcal/mol, barrier 56 ± 1 kcal/mol
→ C/C=C(\C[C@H]1N[C@H]1N)OC: ΔE -22 ± 1 kcal/mol, barrier 61 ± 1 kcal/mol

Reactions of C=CC(=C)OC.OC1CN1
→ C=C(CCOC1CN1)OC: ΔE -12 ± 1 kcal/mol, barrier 54 ± 1 kcal/mol
→ CO/C(C)=C/C[C@H]1N[C@@H]1O: ΔE -25 ± 1 kcal/mol, barrier 56 ± 1 kcal/mol
→ C=C(OC)[C@H](C)[C@@H]1N[C@H]1O: ΔE -26 ± 1 kcal/mol, barrier 63 ± 2 kcal/mol